Hydrogen shift, carried by another molecule, calculated barrier and reaction energy (electronic energies, gas phase; reactants and products apart; closed-shell steps only; ±3 kJ/mol)

(barrier, reaction energy; kJ/mol)
C1=NCCN1.OC=C=CC=S → C1=NCCN1.O=C/C=C/C=S: 87, -92
C=C(S)NN.C=C=NCCC → C=C=NCCC.CC(=S)NN: 97, -87
C#C/C=C(\F)Br.N[C@@]12C[C@@H]1N2 → C=C=C=C(F)Br.N[C@@]12C[C@@H]1N2: 195, 45
CN1NN1OC(=O)F.CSSC(O)(N=O)/N=[NH+]\[O-] → CN1NN1OC(=O)F.CSSC(O)(N=O)NN=O: 227, -36